Computed reactions and their energies (electronic energies, gas phase; reactants and products apart; ±0.6 kcal/mol)

reaction, reaction energy (kcal/mol)
C#CC(=N)N(C)OC>>C#C/C(N)=N\C.C=O  -23.5
C#CC(=N)N(C)OC>>C#C/C(N)=N/C.C=O  -21.7
C#CC(=N)N(C)OC>>C=C=C=N.C=NOC  +25.1
C#CC(=N)N(C)OC>>C#CC(=N)N=C.CO  -12.4
C#CC(=N)N(C)OC>>C=C1CON(C)C1=N  -34.1
CNCN=C=C=CO>>C=NC.N#C/C=C/O  -19.0
CNCN=C=C=CO>>CNCN=C=CC=O  -21.4
CNCN=C=C=CO>>CNCNC#CC=O  -5.9
CNCN=C=C=CO>>C=[NH+][CH2-].N#C/C=C/O  +12.5
CNCN=C=C=CO>>CN/C=N\C#CCO  -10.3
N[C@H]1C=CC2=CC[C@H]2O1>>C=CC1=COC(N)C=C1  -19.0
N[C@H]1C=CC2=CC[C@H]2O1>>N=C/C=C\C1=CCC1O  +4.2
N[C@H]1C=CC2=CC[C@H]2O1>>N/C=C/C=C1/C=CC1O  +5.3
N[C@H]1C=CC2=CC[C@H]2O1>>C1=C2CC[C@H]2O[C@H]2N[C@@H]12  +13.1
N[C@H]1C=CC2=CC[C@H]2O1>>N[C@@H]1O[C@@H]2C[C@H]3C2=C[C@H]31  +59.4
N[C@H]1C=CC2=CC[C@H]2O1>>C1=C2C[C@@H]3N[C@@H]3O[C@@H]2C1  +16.3
Br.CC(C)(C)C1CO1>>CC(C)(C)C(Br)CO  -31.7
Br.CC(C)(C)C1CO1>>COC(Br)C(C)(C)C  -25.8
Br.CC(C)(C)C1CO1>>CC(C)(C)C(=O)CBr.[H][H]  -7.6
CO[C@H](CO)C[C@H](N)O>>COC(CO)CC=O.N  +15.3
CO[C@H](CO)C[C@H](N)O>>COC(CO)CC=N.O  +15.5
CO[C@H](CO)C[C@H](N)O>>COC(/C=C/N)CO.O  +18.0
CO[C@H](CO)C[C@H](N)O>>CO.NC(O)C/C=C\O  +12.4
C=CCP(C)Br.N=C1CCSC1>>CP(Br)/C=C\CC1(N)CCSC1  -20.9
C=CCP(C)Br.N=C1CCSC1>>CC(CP(C)Br)NC1=CSCC1  -19.9
C=CCP(C)Br.N=C1CCSC1>>CP(Br)CCCNC1=CSCC1  -17.1
C=CCP(C)Br.N=C1CCSC1>>C=CCP(C)Br.NC1=CCSC1  +1.0